Loss of methylamine, calculated barrier (electronic energies, gas phase; closed-shell steps only; ±0.6 kcal/mol)

barrier in kcal/mol
CCC(C)(CBr)NC>>C/C=C(\C)CBr.CN  69.6
CCC(C)(CBr)NC>>C=C(CC)CBr.CN  67.5
C=CC(O)(CC(C)C)NC>>C=CC(=O)CC(C)C.CN  38.7
CNCCNSC>>C=CNSC.CN  70.8
NCOCOCOO>>CN.O=COCOO  65.2
CCOCOC(N)(F)CN>>CCOCOC(=N)F.CN  103.4
C=CC(CC)(COC)NC>>C=C/C(=C/OC)CC.CN  69.2
CNC1N=C(N)C=CN1>>CN.Nc1ccncn1  38.5